[1,3] hydrogen shift: 10 computed examples (gas phase, no zero-point energy; closed-shell steps only)

barrier, reaction energy in kJ/mol
- F[C@@H]1N[C@@H](Cl)C(=S)C1=C=S → FC1NC(Cl)=C(S)C1=C=S: 288 ± 3, 21 ± 3
- C=CC(=O)CBC → C=C/C(O)=C/BC: 197 ± 2, -1 ± 2
- CC(=C=CS)/C=C/O → CC(=C/C=S)/C=C/O: 187 ± 2, -80 ± 2
- CCC(=O)C(C)N → C/C=C(/O)C(C)N: 293 ± 2, 40 ± 2
- CCN(OO)C(C)=O → C=C(O)N(CC)OO: 288 ± 2, 88 ± 2
- NC[C@@H]1CCN[C@H]1O → [NH3+]C[C-]1CCNC1O: 284 ± 2, 260 ± 2
- O=CC#C/C=C/OCCl → O=C=C=C/C=C/OCCl: 341 ± 3, -9 ± 3
- C[SiH2]CC=S → C[SiH2]/C=C\S: 229 ± 1, 14 ± 1
- CC/C(=N/C)C(C)C → C/C=C(/NC)C(C)C: 269 ± 2, 10 ± 2
- C#CCC(=O)O → C#CC=C(O)O: 286 ± 1, 66 ± 1